Loss of methanol, calculated barrier (gas phase, electronic energies; closed-shell steps only)

barrier in kcal/mol
CON(CN)C/C(O)=C\Br>>CO.NC/N=C\C(O)=C/Br  63.7 ± 0.7
C=CON=C=NC(N)OC>>C=CON=C=NC=N.CO  59.8 ± 0.7
C=C1O[C@H](OC)[C@@H](O)O1>>C=C1OC=C(O)O1.CO  83.0 ± 0.4
CO[C@](C)(O)C[C@@H](O)Cl>>CC(=O)CC(O)Cl.CO  47.6 ± 0.6
COC1(S)C=C1>>CO.S=C1C=C1  35.9 ± 0.4
CCC(=C(C)C)C(O)OC>>CCC(C=O)=C(C)C.CO  42.0 ± 0.4
C=CPC(OC)OC>>C=C/P=C\OC.CO  51.6 ± 0.6
C=C(C#N)N(OC)C(C)C>>C=C(C#N)N=C(C)C.CO  63.0 ± 0.7
CCOC(C)(/C=N\C)OC>>CCOC(C)=C=NC.CO  79.5 ± 0.7
CO[C@]1(C)CCC[SiH2][C@]1(O)Cl>>C=C1CCC[SiH2]C1(O)Cl.CO  62.9 ± 0.8
CO[C@](C)(O)C[C@@H](O)Cl>>C=C(O)CC(O)Cl.CO  72.0 ± 0.6
CONC(F)NS>>CO.N=C(F)NS  69.1 ± 0.5